Isomers, calculated energies in eV (gas phase, electronic energies; best shapes found; ±0.02 eV)

OC(CS)CC1=CCCCO1 < OC(CS)C/C=C1\CCCO1 < OCCCC#CCC(O)CS
0.00, 0.21, 1.30

CCC1=CN=C=CSC1 < C#C/N=C/C1(CC)CS1 < C#CN1C=C(CC)CS1 < C=[C-][n+]1cc(CC)cs1
0.00, 0.36, 0.67, 0.93

CCC(=S)C(C)C < CCC(S)=C(C)C < C/C=C(\S)C(C)C < CC(C)C1(S)CC1
0.00, 0.09, 0.11, 0.43

CC(=O)NC(C)=S < CC(=O)/N=C(\C)S < CC(=S)/N=C(\C)O < C=C(O)NC(C)=S < C=C([S-])/[NH+]=C(/C)O
0.00, 0.54, 0.57, 0.98, 1.59